Calculated barriers (gas phase, no zero-point energy; relative to separate molecules; closed-shell steps only; from a machine-learned potential, ±0.6 kcal/mol)

{
  "reactant": "CCC(F)(P)C(=O)S",
  "reactions_kcal_mol": [
    {
      "product": "CCC(F)(P)C(O)=S",
      "barrier": 33.5,
      "type": "[1,3] hydrogen shift"
    },
    {
      "product": "CC[C@@]1(F)P[C@]1(O)S",
      "barrier": 49.9
    },
    {
      "product": "CCC(=P)C(=O)S.F",
      "barrier": 55.6,
      "type": "loss of hydrogen fluoride"
    },
    {
      "product": "C/C=C(\\P)C(=O)S.F",
      "barrier": 61.0,
      "type": "loss of hydrogen fluoride"
    },
    {
      "product": "C=C.O/C(S)=C(/F)P",
      "barrier": 67.0,
      "type": "loss of ethylene"
    },
    {
      "product": "C/C=C(/P)C(=O)S.F",
      "barrier": 67.8,
      "type": "loss of hydrogen fluoride"
    }
  ]
}

* * *

{
  "reactant": "C/N=C(/C)SC.CCN1OC1S",
  "reactions_kcal_mol": [
    {
      "product": "CCN1O[C@@H]1SN(C)[C@H](C)SC",
      "barrier": 73.2,
      "type": "addition"
    }
  ]
}

* * *

{
  "reactant": "CONCS.O=C=C1CC=N1",
  "reactions_kcal_mol": [
    {
      "product": "CONCSC(=O)C1CC=N1",
      "barrier": 25.1,
      "type": "addition"
    },
    {
      "product": "CONCSC1CC(C=O)=N1",
      "barrier": 38.5,
      "type": "addition"
    }
  ]
}

* * *

{
  "reactant": "CCN(C)OC(O)(O)F",
  "reactions_kcal_mol": [
    {
      "product": "CCN(C)OC(=O)O.F",
      "barrier": 27.9,
      "type": "loss of hydrogen fluoride"
    },
    {
      "product": "CCN(C)OC(=O)F.O",
      "barrier": 46.8,
      "type": "loss of water"
    },
    {
      "product": "CCN(C)O.O=C(O)F",
      "barrier": 48.5
    },
    {
      "product": "C=NCC.OC(O)(O)F",
      "barrier": 56.5
    }
  ]
}

* * *

{
  "reactant": "CC1OCC=C(N)C1=O",
  "reactions_kcal_mol": [
    {
      "product": "C[C@@H]1OC[C@@H]2C(=N)[C@]12O",
      "barrier": 47.6
    },
    {
      "product": "C=C[C@@]1(N)O[C@H](C)C1=O",
      "barrier": 60.5,
      "type": "[1,3] shift of a group"
    },
    {
      "product": "C=CC(N)=C=O.CC=O",
      "barrier": 64.7,
      "type": "retro-[4+2] cycloaddition"
    },
    {
      "product": "C[C@@H]1OCC=C2N[C@@]21O",
      "barrier": 69.1
    },
    {
      "product": "CC1OCCC(=N)C1=O",
      "barrier": 72.4,
      "type": "[1,3] hydrogen shift"
    },
    {
      "product": "C=CC(=O)/C(N)=C\\CO",
      "barrier": 73.7
    }
  ]
}

* * *

{
  "reactant": "N#CC1=CCN1",
  "reactions_kcal_mol": [
    {
      "product": "C=CC(=N)C#N",
      "barrier": 29.5,
      "type": "ring opening"
    },
    {
      "product": "N=C=C1C=CN1",
      "barrier": 98.8,
      "type": "[1,5] hydrogen shift"
    }
  ]
}